Isomers, calculated energies in eV (gas phase, electronic energies; best shapes found; ±0.02 eV)

| isomer | energy |
|---|---|
| CSPC=C=C=C=S | 0.00 |
| CSSC=C=C1C=P1 | 0.83 |
| CSSC#CC1=[PH]=C1 | 0.95 |
| CSSC1=[PH]=CC#C1 | 2.12 |